Calculated reactions, lowest barriers found (gas phase, no zero-point energy; products apart; closed-shell steps only; ±0.5 kcal/mol)

**CC(C)=C(O)CF**
1. C=C(O)C(C)(C)F; barrier 64.0 kcal/mol, reaction energy -5.9 kcal/mol  ([1,3] shift of a group)
2. CC(C)C(=O)CF; barrier 65.5 kcal/mol, reaction energy -8.9 kcal/mol  ([1,3] hydrogen shift)
3. CC(C)=C=CF.O; barrier 86.6 kcal/mol, reaction energy 29.5 kcal/mol  (loss of water)